Calculated reactions, lowest barriers found (electronic energies, gas phase; reactants and products apart)

Start: C#CC1(C)OCCC1=N
→ C=C=C(C)C(=N)CC=O: barrier 2.29 ± 0.03 eV; ΔE -0.27 ± 0.03 eV
→ C#CC(=C)C(=N)CCO: barrier 3.01 ± 0.03 eV; ΔE 0.25 ± 0.03 eV
→ C#CC(C)(O)C(=N)C=C: barrier 3.24 ± 0.03 eV; ΔE 0.39 ± 0.03 eV
→ C#C/C(C)=C(\N)CC=O: barrier 3.55 ± 0.09 eV; ΔE -0.19 ± 0.03 eV

Start: C[Si]1([BH2-][O+]2CP(S)C2)CO1
→ C[Si]12[BH2-]OCP(S)C[O+]1C2: barrier 1.64 ± 0.03 eV; ΔE -0.38 ± 0.03 eV
→ C[O+]([BH2-][Si]1(C)CO1)CP=S: barrier 2.94 ± 0.03 eV; ΔE 0.00 ± 0.03 eV
→ C[O+]([BH2-][Si]1(C)CO1)/C=P/S: barrier 3.34 ± 0.09 eV; ΔE 0.43 ± 0.03 eV

Start: N[C@@H]1C[C@@H]2OCOC2=CO1
→ N=CC[C@@H]1OCO[C@H]1C=O: barrier 1.80 ± 0.03 eV; ΔE 0.16 ± 0.03 eV
→ N=CCC1OCO/C1=C/O: barrier 2.12 ± 0.03 eV; ΔE 0.55 ± 0.03 eV
→ CC1OCO/C1=C/OC=N: barrier 4.02 ± 0.03 eV; ΔE 0.34 ± 0.03 eV

Start: C=C(N)C1(S)CSC1=O
→ C[C@@]1(N)S[C@]12CSC2=O: barrier 1.47 ± 0.03 eV; ΔE -0.19 ± 0.03 eV
→ C=C(N)C1(CS)SC1=O: barrier 1.63 ± 0.03 eV; ΔE 0.59 ± 0.03 eV
→ C=C(N)C(=C)S.O=C=S: barrier 2.46 ± 0.03 eV; ΔE -0.02 ± 0.03 eV
→ C=C1N[C@@]2(O)SC[C@@]12S: barrier 2.78 ± 0.03 eV; ΔE 1.04 ± 0.03 eV
→ C=C=N.OC1=C(S)CS1: barrier 2.84 ± 0.03 eV; ΔE 2.35 ± 0.03 eV
→ CC(=N)C1(S)CSC1=O: barrier 2.98 ± 0.03 eV; ΔE -0.09 ± 0.03 eV
→ C=C(N)C(=S)C(=O)SC: barrier 3.20 ± 0.03 eV; ΔE 0.14 ± 0.03 eV
→ C=C(N)C(S)(C=O)C=S: barrier 3.52 ± 0.03 eV; ΔE 0.93 ± 0.03 eV

Start: O=C/C(F)=C1\COC1F
→ O/C=C(/F)C1=COC1F: barrier 1.86 ± 0.03 eV; ΔE 0.50 ± 0.03 eV
→ O=CC(F)(F)C1=COC1: barrier 2.56 ± 0.03 eV; ΔE 0.21 ± 0.03 eV
→ C=C=C(F)C=O.O=CF: barrier 2.94 ± 0.03 eV; ΔE 0.35 ± 0.03 eV
→ F.O=C=C(F)C1=COC1: barrier 3.51 ± 0.03 eV; ΔE 1.40 ± 0.03 eV
→ C=O.O=CC(F)=C=CF: barrier 3.57 ± 0.03 eV; ΔE 1.46 ± 0.03 eV
→ O=CC1=C(F)C(F)OC1: barrier 4.93 ± 0.03 eV; ΔE -0.97 ± 0.03 eV

Start: C=C(F)C(=S)Cl.CC(=N)Cl
→ CC1(Cl)NCC(F)=C(Cl)S1: barrier 0.67 ± 0.03 eV; ΔE -0.91 ± 0.03 eV
→ CC1(Cl)CC(F)=C(Cl)SN1: barrier 1.03 ± 0.03 eV; ΔE -0.84 ± 0.03 eV
→ CC(=N)C(F)(CCl)C(=S)Cl: barrier 1.53 ± 0.03 eV; ΔE -0.74 ± 0.03 eV